Lowest calculated barriers found (gas phase, electronic energies; reactants and products apart; closed-shell steps only)

{
 "reactant": "CC(O)=C=C(O)NC=O",
 "reactions_kcal_mol": [
  {
   "product": "CC(O)=C=C=O.N=CO",
   "reaction_energy": 14.7,
   "barrier": 28.9,
   "error": 0.6
  },
  {
   "product": "CC#CC(=O)NC=O.O",
   "reaction_energy": 4.2,
   "barrier": 35.3,
   "error": 0.6,
   "type": "loss of water"
  },
  {
   "product": "CC(=O)/C=C(\\O)NC=O",
   "reaction_energy": -39.8,
   "barrier": 37.7,
   "error": 0.6
  },
  {
   "product": "C/C(O)=C\\C(=O)NC=O",
   "reaction_energy": -29.3,
   "barrier": 40.1,
   "error": 0.6,
   "type": "[1,3] hydrogen shift"
  },
  {
   "product": "CC(O)=C=C(O)/N=C/O",
   "reaction_energy": 11.2,
   "barrier": 52.7,
   "error": 0.7,
   "type": "[1,3] hydrogen shift"
  },
  {
   "product": "CC(O)=C=C=NC=O.O",
   "reaction_energy": 25.6,
   "barrier": 57.9,
   "error": 0.6,
   "type": "loss of water"
  },
  {
   "product": "CC(O)=C=C=O.NC=O",
   "reaction_energy": 4.0,
   "barrier": 60.4,
   "error": 0.7
  }
 ]
}


{
 "reactant": "CC1=NC(F)=C(P)SC1",
 "reactions_kcal_mol": [
  {
   "product": "C=C(C)/N=C(/F)C(P)=S",
   "reaction_energy": 22.1,
   "barrier": 34.4,
   "error": 0.6,
   "type": "ring opening"
  },
  {
   "product": "CC1=NC(F)C(P)=[S+][CH-]1",
   "reaction_energy": 22.3,
   "barrier": 45.8,
   "error": 0.7,
   "type": "hydrogen shift"
  },
  {
   "product": "CC1=CSC(P)C(F)=N1",
   "reaction_energy": -2.5,
   "barrier": 48.4,
   "error": 0.6,
   "type": "[1,5] hydrogen shift"
  },
  {
   "product": "CC1CSC(=P)C(F)=N1",
   "reaction_energy": -2.3,
   "barrier": 50.9,
   "error": 0.6,
   "type": "[1,5] hydrogen shift"
  },
  {
   "product": "C=C1CSC(P)C(F)=N1",
   "reaction_energy": 2.6,
   "barrier": 59.5,
   "error": 0.6,
   "type": "[1,5] hydrogen shift"
  },
  {
   "product": "FC1=C(P)SCC2CN12",
   "reaction_energy": 24.2,
   "barrier": 71.2,
   "error": 2.2
  }
 ]
}


{
 "reactant": "C=NCC(CC)CNOC",
 "reactions_kcal_mol": [
  {
   "product": "C/C=C/CNOC.C=NC",
   "reaction_energy": 23.7,
   "barrier": 57.7,
   "error": 0.7
  },
  {
   "product": "C=NCC(C=N)CC.CO",
   "reaction_energy": -20.5,
   "barrier": 60.3,
   "error": 0.7,
   "type": "loss of methanol"
  },
  {
   "product": "C=NC.CC/C=C\\NOC",
   "reaction_energy": 23.7,
   "barrier": 61.4,
   "error": 0.7
  },
  {
   "product": "C=NCC(=C)CC.CON",
   "reaction_energy": 19.9,
   "barrier": 73.0,
   "error": 0.7
  },
  {
   "product": "C=NCC(CC)NCOC",
   "reaction_energy": -28.7,
   "barrier": 86.6,
   "error": 0.8
  }
 ]
}


{
 "reactant": "C=C1[C@H](N)[C@@](C)(S)C[C@@H]1ON",
 "reactions_kcal_mol": [
  {
   "product": "CC(=S)CC(ON)/C(C)=C\\N",
   "reaction_energy": 6.2,
   "barrier": 47.5,
   "error": 0.8
  },
  {
   "product": "C=C(S)CC(ON)/C(C)=C/N",
   "reaction_energy": 13.0,
   "barrier": 60.8,
   "error": 0.8
  },
  {
   "product": "C[C@@]12S[C@@](C)(C[C@@H]1ON)[C@H]2N",
   "reaction_energy": -5.0,
   "barrier": 60.9,
   "error": 0.8
  },
  {
   "product": "C=C1C[C@H](ON)C(=C)[C@@H]1N.S",
   "reaction_energy": 22.0,
   "barrier": 67.9,
   "error": 0.8,
   "type": "loss of hydrogen sulfide"
  }
 ]
}


{
 "reactant": "C=CCCC(C)(N)N=O",
 "reactions_kcal_mol": [
  {
   "product": "C/C(N)=N/O.C=CC=C",
   "reaction_energy": -1.9,
   "barrier": 41.2,
   "error": 0.6,
   "type": "loss of butadiene"
  },
  {
   "product": "C[C@H]1CC[C@](C)(N=O)N1",
   "reaction_energy": -14.9,
   "barrier": 58.3,
   "error": 0.6
  },
  {
   "product": "C=CCCC1(N)CN1O",
   "reaction_energy": 11.1,
   "barrier": 69.2,
   "error": 0.6
  },
  {
   "product": "C[C@H]1CC[C@](N)(N=O)C1",
   "reaction_energy": -11.6,
   "barrier": 93.2,
   "error": 0.7
  }
 ]
}


{
 "reactant": "C=CC(C=[OH+])[N+](=O)[O-]",
 "reactions_kcal_mol": [
  {
   "product": "C=C/C(=C\\O)[N+](=O)O",
   "reaction_energy": -22.2,
   "barrier": 30.8,
   "error": 0.6,
   "type": "[1,3] hydrogen shift"
  }
 ]
}


{
 "reactant": "C=C(C)C#CON",
 "reactions_kcal_mol": [
  {
   "product": "CC(C)=C=C1NO1",
   "reaction_energy": 1.2,
   "barrier": 67.2,
   "error": 0.6
  }
 ]
}


{
 "reactant": "CCC(S)CSC(=O)C(=O)Cl",
 "reactions_kcal_mol": [
  {
   "product": "CCC(CS)SC(=O)C(=O)Cl",
   "reaction_energy": 1.0,
   "barrier": 40.6,
   "error": 0.8
  },
  {
   "product": "CC.O=C(Cl)C(=O)SCC=S",
   "reaction_energy": 25.2,
   "barrier": 80.2,
   "error": 0.8,
   "type": "loss of ethane"
  }
 ]
}


{
 "reactant": "C[SiH2]C(C)(P)Cl",
 "reactions_kcal_mol": [
  {
   "product": "C[C@H](P)[Si@@H](C)Cl",
   "reaction_energy": -40.1,
   "barrier": 43.2,
   "error": 0.4
  },
  {
   "product": "C[C@H](P)[Si@H](C)Cl",
   "reaction_energy": -40.6,
   "barrier": 43.4,
   "error": 0.4
  },
  {
   "product": "C[SiH2]C(C)=P.Cl",
   "reaction_energy": 14.5,
   "barrier": 46.6,
   "error": 0.4,
   "type": "loss of hydrogen chloride"
  },
  {
   "product": "C[SiH2]C(C)=[PH2]Cl",
   "reaction_energy": 8.8,
   "barrier": 47.2,
   "error": 0.4,
   "type": "[1,2] shift of a group"
  },
  {
   "product": "C=C(P)[SiH2]C.Cl",
   "reaction_energy": 17.0,
   "barrier": 48.8,
   "error": 0.4,
   "type": "loss of hydrogen chloride"
  }
 ]
}


{
 "reactant": "ClCC1=CS1.N/N=C\\CO",
 "reactions_kcal_mol": [
  {
   "product": "N[N-][C@H](CO)[C@H]1[S+]=C1CCl",
   "reaction_energy": 1.3,
   "barrier": 19.4,
   "error": 2.1,
   "type": "addition"
  }
 ]
}


{
 "reactant": "CC1=CCCN1C1=CC1=S",
 "reactions_kcal_mol": [
  {
   "product": "C/C=C\\C(C)=N\\C1=CC1=S",
   "reaction_energy": 17.0,
   "barrier": 79.8,
   "error": 0.7
  },
  {
   "product": "C=C1[C@H]2CCN1C1=C[C@@H]1S2",
   "reaction_energy": 26.3,
   "barrier": 85.5,
   "error": 0.8
  }
 ]
}


{
 "reactant": "C=C(N)N(CO)NC",
 "reactions_kcal_mol": [
  {
   "product": "C=O.CN/N=C(/C)N",
   "reaction_energy": 2.2,
   "barrier": 22.1,
   "error": 0.6,
   "type": "loss of formaldehyde"
  },
  {
   "product": "C/C(N)=N/CO.C=N",
   "reaction_energy": -14.5,
   "barrier": 39.9,
   "error": 0.6
  },
  {
   "product": "C=C(N)NNC.C=O",
   "reaction_energy": 17.8,
   "barrier": 46.9,
   "error": 0.6,
   "type": "loss of formaldehyde"
  },
  {
   "product": "C/C(N)=N\\CO.C=N",
   "reaction_energy": -12.1,
   "barrier": 48.2,
   "error": 0.7
  },
  {
   "product": "CNN(CO)C(C)=N",
   "reaction_energy": -13.5,
   "barrier": 54.4,
   "error": 0.6,
   "type": "[1,3] hydrogen shift"
  }
 ]
}